Calculated reactions, lowest barriers found (electronic energies, gas phase; products apart; ±0.7 kcal/mol)

reaction, barrier, reaction energy (kcal/mol)
CC(C)[C@H](C=O)[C@@](N)(O)F>>CC(C)C(C=O)C(N)=O.F,19.3,-4.8
CC(C)[C@H](C=O)[C@@](N)(O)F>>CC(C)/C=C/O.NC(=O)F,34.4,+5.0
CC(C)[C@H](C=O)[C@@](N)(O)F>>CC(C)C(C=O)C(=N)O.F,39.0,+11.7
CC(C)[C@H](C=O)[C@@](N)(O)F>>CC(C)C(C=O)C(=O)F.N,40.7,+4.6
CC(C)[C@H](C=O)[C@@](N)(O)F>>CC(C)C(C=O)C(=N)F.O,60.8,+14.3
C=NC1=CC(COC)O1>>C=NC(=O)/C=C/COC,28.7,-27.2
C=NC1=CC(COC)O1>>C#CN=C.COCC=O,61.2,+27.3
C=NC1=CC(COC)O1>>C/N=C1\O[C@H]2[C@@H](OC)[C@@H]12,88.8,+3.0
C=NC1=CC(COC)O1>>C/N=C1\C=C(COC)O1,94.8,-1.2
CC[C@]1(C(C)=S)C(=S)[C@@H]1PO>>CC/C(C(=C=S)PO)=C(\C)S,21.0,-13.6
CC[C@]1(C(C)=S)C(=S)[C@@H]1PO>>C/C(S)=C1\C(=S)C1PO.C=C,58.5,+33.9